Calculated reactions (electronic energies, gas phase; closed-shell steps only)

Reactions of O=C1NC(=O)C(c2cccs2)N1
- O=C1N=C(O)NC1c1cccs1: barrier 54.9 ± 0.9 kcal/mol  ([1,3] hydrogen shift)
- O=C1NC(O)=NC1c1cccs1: barrier 56.6 ± 0.8 kcal/mol  ([1,3] hydrogen shift)
- O=C=NC(=O)N/C=C1\CC=CS1: barrier 76.2 ± 0.8 kcal/mol
- NC(=O)C(N=C=O)c1cccs1: barrier 82.3 ± 0.8 kcal/mol
- NC(C(=O)N=C=O)c1cccs1: barrier 88.2 ± 0.8 kcal/mol
- O=C1N=C([O-])C(C2=CCC=[S+]2)N1: barrier 101.4 ± 0.9 kcal/mol  (hydrogen shift)
- O=C=NC(=O)NCc1cccs1: barrier 107.1 ± 0.9 kcal/mol


Reactions of C=CCC1NC(=O)NC1=O
- C=CC.N=CC(=O)N=C=O: barrier 76.0 ± 0.7 kcal/mol  (loss of propene)
- O=C1NC2=NC1CCCO2: barrier 77.8 ± 0.7 kcal/mol
- O=C1N[C@H]2C=CC[C@@]2(O)N1: barrier 80.3 ± 2.1 kcal/mol
- C[C@H]1C[C@@H]2NC(=NC2=O)O1: barrier 82.2 ± 0.7 kcal/mol
- C=CCC(N=C=O)C(N)=O: barrier 82.3 ± 0.7 kcal/mol
- C=C/C=C/C(=O)NC(N)=O: barrier 82.9 ± 0.7 kcal/mol
- C=CCC(N)C(=O)N=C=O: barrier 88.3 ± 0.7 kcal/mol
- C=CCC(N=C=O)C(=N)O: barrier 90.7 ± 0.7 kcal/mol


Reactions of O=C1NC(=O)C(C2CC2)N1
- O=C1N=C(O)NC1C1CC1: barrier 55.0 ± 0.7 kcal/mol  ([1,3] hydrogen shift)
- O=C1N=C(O)C(C2CC2)N1: barrier 56.9 ± 0.7 kcal/mol  ([1,3] hydrogen shift)
- O=C1NC(O)=NC1C1CC1: barrier 57.1 ± 0.7 kcal/mol  ([1,3] hydrogen shift)
- C=CCC1NC(=O)NC1=O: barrier 69.7 ± 0.7 kcal/mol
- CC/C=C1/NC(=O)NC1=O: barrier 70.9 ± 2.1 kcal/mol
- NC(=O)C(N=C=O)C1CC1: barrier 80.3 ± 0.7 kcal/mol
- C1=CC1.O=c1[nH]cc(O)[nH]1: barrier 85.2 ± 0.7 kcal/mol
- NC(C(=O)N=C=O)C1CC1: barrier 87.9 ± 0.7 kcal/mol
- N=C(O)NC(=O)C=C1CC1: barrier 96.5 ± 0.7 kcal/mol
- O=C1N[C@]2(O)[C@@H](C3CC3)N12: barrier 112.6 ± 0.7 kcal/mol


Reactions of O=C1NC(=O)C(CCl)N1
- O=C1N=C(O)NC1CCl: barrier 54.5 ± 0.7 kcal/mol  ([1,3] hydrogen shift)
- O=C1NC(O)=NC1CCl: barrier 56.4 ± 0.6 kcal/mol  ([1,3] hydrogen shift)
- O=C1N=C(O)C(CCl)N1: barrier 57.8 ± 0.6 kcal/mol  ([1,3] hydrogen shift)
- C=C1NC(=O)NC1=O.Cl: barrier 65.5 ± 0.6 kcal/mol  (loss of hydrogen chloride)
- O=c1[nH]c(O)c(CCl)[nH]1: barrier 78.1 ± 0.6 kcal/mol  ([1,3] hydrogen shift)
- NC(=O)C(CCl)N=C=O: barrier 81.9 ± 0.6 kcal/mol
- NC(CCl)C(=O)N=C=O: barrier 87.8 ± 0.6 kcal/mol
- NC(=O)NC(=C=O)CCl: barrier 89.5 ± 0.6 kcal/mol
- O=C=NC(=O)NCCCl: barrier 111.7 ± 0.6 kcal/mol


Reactions of CP(C)C1NC(=O)NC1=O
- CP(C)C1NC(O)=NC1=O: barrier 55.2 ± 0.7 kcal/mol  ([1,3] hydrogen shift)
- CP(C)C1N=C(O)NC1=O: barrier 55.5 ± 0.7 kcal/mol  ([1,3] hydrogen shift)
- CP(C)C(N=C=O)C(N)=O: barrier 81.1 ± 0.7 kcal/mol
- CP(C)C(N)C(=O)N=C=O: barrier 86.2 ± 0.7 kcal/mol
- CP(C)C(N=C=O)C(=N)O: barrier 89.0 ± 0.7 kcal/mol


Reactions of O=CC1NC(=O)NC1=O
- O=CC1NC(O)=NC1=O: barrier 54.2 ± 0.7 kcal/mol  ([1,3] hydrogen shift)
- O=CC1N=C(O)NC1=O: barrier 58.4 ± 0.6 kcal/mol  ([1,3] hydrogen shift)
- O=C1NC(=O)N2[C@H](O)[C@@H]12: barrier 61.2 ± 0.6 kcal/mol
- O=C1NC(=O)/C(=C\O)N1: barrier 63.5 ± 0.6 kcal/mol  ([1,3] hydrogen shift)
- O=C=NC(=O)N/C=C\O: barrier 63.7 ± 0.7 kcal/mol
- O=Cc1[nH]c(=O)[nH]c1O: barrier 70.5 ± 0.6 kcal/mol  ([1,3] hydrogen shift)
- O=C1C=NC(=O)N1.[C-]#[O+].[H][H]: barrier 79.5 ± 0.6 kcal/mol
- NC(=O)C(C=O)N=C=O: barrier 81.2 ± 0.6 kcal/mol
- NC(C=O)C(=O)N=C=O: barrier 88.8 ± 0.6 kcal/mol


Reactions of C=C(C)C1NC(=O)NC1=O
- C=C(C)C1NC(=O)N=C1O: barrier 58.8 ± 0.7 kcal/mol  ([1,3] hydrogen shift)
- C=C(C)c1[nH]c(=O)[nH]c1O: barrier 81.0 ± 0.7 kcal/mol  ([1,3] hydrogen shift)
- C=C(C)C(N=C=O)C(N)=O: barrier 82.7 ± 0.7 kcal/mol
- C=C(C)C(N)C(=O)N=C=O: barrier 87.6 ± 0.7 kcal/mol
- C=C(C)CNC(=O)N=C=O: barrier 108.6 ± 0.7 kcal/mol


Reactions of N#Cc1ccc(C2NC(=O)NC2=O)cc1
- N#Cc1ccc(C(N=C=O)C(N)=O)cc1: barrier 82.0 ± 1.1 kcal/mol
- N#Cc1ccc(C(N)C(=O)N=C=O)cc1: barrier 88.9 ± 1.1 kcal/mol
- N#Cc1ccc(CNC(=O)N=C=O)cc1: barrier 108.4 ± 1.1 kcal/mol